Calculated reaction energies (electronic energies, gas phase; products apart)

C=C=C1OC(=C)N=C(O)O1
  C=C=C=O.C=C=NC(=O)O   ΔE = 18.7 ± 0.7 kcal/mol  (retro-[4+2] cycloaddition)
  C=C=C(O)OC(=C)N=C=O   ΔE = 0.7 ± 0.7 kcal/mol
  O=C1CCC#CO/C(O)=N\1   ΔE = 1.8 ± 0.7 kcal/mol  ([3,3] sigmatropic shift)


N=C=C1N=C=NCS1
  C=S.N#CN=C=C=N   ΔE = 26.7 ± 0.6 kcal/mol  (retro-[4+2] cycloaddition)
  C=NC#N.N=C=C=S   ΔE = 13.1 ± 2.1 kcal/mol  (retro-[4+2] cycloaddition)